Calculated reaction path (gas phase, electronic energies; from a machine-learned potential, ±0.7 kcal/mol)

F/C(Br)=C1\C=CC1Cl → FC(Br)=C=C/C=C/Cl (ring opening)

Reactant (Å):
F -1.920 -2.084 -0.053
C -0.944 -1.392 -0.636
Br -0.644 -1.872 -2.411
C -0.277 -0.444 0.005
C -0.286 0.165 1.337
C 0.674 1.058 1.011
C 0.836 0.515 -0.393
Cl 0.452 1.648 -1.709
H -0.843 -0.051 2.233
H 1.175 1.859 1.529
H 1.791 0.054 -0.631

Transition state (Å), 39 kcal/mol above it:
F -2.390 -1.729 -0.175
C -1.132 -1.458 -0.549
Br -0.748 -2.097 -2.266
C -0.287 -0.785 0.192
C 0.025 -0.091 1.343
C 0.568 1.098 0.872
C 0.947 0.824 -0.457
Cl 0.841 2.023 -1.691
H -0.059 -0.444 2.362
H 0.600 2.068 1.344
H 1.651 0.045 -0.694

Product (Å), at 9 kcal/mol:
F -2.469 -2.008 -0.293
C -1.136 -1.918 -0.280
Br -0.329 -3.191 -1.398
C -0.478 -1.051 0.426
C 0.236 -0.183 1.109
C 0.668 1.127 0.615
C 0.598 1.473 -0.672
Cl 1.101 3.011 -1.241
H 0.529 -0.442 2.120
H 1.073 1.822 1.336
H 0.223 0.814 -1.440

Changing bonds at start, saddle and product (Å; atoms numbered as listed): C4–C7 1.52, 2.13, 2.96


CC(=N\C(=O)[SiH3])/C(O)=C(/C)N → CC(=N)/C(O)=C(/C)NC(=O)[SiH3] ([1,5] hydrogen shift)

Reactant (Å):
C -1.217 -1.792 -0.885
C -0.392 -0.628 -0.409
N -0.868 0.586 -0.249
C -2.119 0.953 -0.724
O -2.606 0.564 -1.777
Si -3.064 2.272 0.285
C 0.969 -0.895 -0.069
O 1.444 -2.201 -0.197
C 1.838 0.007 0.504
C 3.216 -0.425 0.899
N 1.505 1.287 0.733
H -2.276 -1.605 -0.749
H -0.914 -2.696 -0.365
H -1.057 -1.943 -1.954
H -3.083 3.521 -0.497
H -4.441 1.785 0.477
H -2.431 2.523 1.595
H 1.549 -2.406 -1.128
H 3.826 -0.599 0.015
H 3.177 -1.357 1.454
H 3.697 0.341 1.506
H 0.548 1.558 0.519
H 2.114 1.867 1.276

Transition state (Å), 4 kcal/mol above it:
C -1.122 -1.855 -1.122
C -0.356 -0.765 -0.433
N -0.910 0.436 -0.106
C -2.097 0.894 -0.621
O -2.742 0.373 -1.527
Si -2.730 2.535 0.116
C 0.960 -0.976 -0.057
O 1.626 -2.167 -0.303
C 1.713 -0.027 0.686
C 3.115 -0.356 1.086
N 1.146 1.105 1.020
H -2.158 -1.845 -0.799
H -0.683 -2.825 -0.899
H -1.139 -1.697 -2.201
H -2.451 3.619 -0.846
H -4.184 2.420 0.322
H -2.060 2.848 1.397
H 1.376 -2.489 -1.171
H 3.709 -0.582 0.203
H 3.126 -1.247 1.710
H 3.565 0.474 1.626
H 0.025 1.097 0.605
H 1.685 1.749 1.578

Product (Å), at -7 kcal/mol:
C -1.076 -1.833 -1.144
C -0.334 -0.775 -0.383
N -1.006 0.410 -0.067
C -2.070 0.953 -0.736
O -2.623 0.439 -1.700
Si -2.712 2.634 -0.098
C 0.939 -0.953 0.048
O 1.652 -2.101 -0.231
C 1.727 -0.015 0.859
C 3.151 -0.409 1.136
N 1.194 1.071 1.296
H -2.122 -1.837 -0.854
H -0.671 -2.823 -0.931
H -1.051 -1.655 -2.218
H -2.568 3.609 -1.190
H -4.132 2.472 0.254
H -1.942 3.079 1.082
H 1.179 -2.609 -0.893
H 3.698 -0.532 0.204
H 3.187 -1.366 1.652
H 3.634 0.351 1.745
H -0.503 1.000 0.597
H 1.865 1.608 1.835

Bond lengths, start to saddle to product (Å; atoms in order): N11–H22 1.02, 1.20, 1.84; N3–H22 1.88, 1.35, 1.02